Calculated reactions, lowest barriers found (electronic energies, gas phase; reactants and products apart; ±0.7 kcal/mol)

Reactions of CC(=O)OC(C)=O.P
- CC(=O)OC(C)(O)P: Ea = 44.8 kcal/mol   reaction energy -7.4 kcal/mol  (addition)
- CC(=O)OC(C)OP: Ea = 66.1 kcal/mol   reaction energy -12.9 kcal/mol  (addition)
- CC(=O)OP.CC=O: Ea = 67.5 kcal/mol   reaction energy 0.3 kcal/mol

* * *

Reactions of C=C(S)[SiH2][C@]1(CN)C[C@@H]1Cl
- S[C@H]1CNC[C@]2(C[C@@H]2Cl)[SiH2]1: Ea = 51.2 kcal/mol   reaction energy -10.5 kcal/mol
- CC(=S)[SiH2][C@]1(CN)C[C@@H]1Cl: Ea = 59.1 kcal/mol   reaction energy -0.8 kcal/mol  ([1,3] hydrogen shift)
- C[C@@]1(S)NC[C@]2(C[C@@H]2Cl)[SiH2]1: Ea = 62.4 kcal/mol   reaction energy -7.6 kcal/mol
- C=C1[SiH2][C@@H](CN)[C@@H](Cl)CS1: Ea = 72.3 kcal/mol   reaction energy -23.7 kcal/mol
- C#C[SiH2][C@]1(CN)C[C@@H]1Cl.S: Ea = 79.7 kcal/mol   reaction energy 29.7 kcal/mol  (loss of hydrogen sulfide)

* * *

Reactions of C=C[C@H]1S[C@]1(S)CNC
- C/C=C\SC(=S)CNC: Ea = 32.1 kcal/mol   reaction energy -5.6 kcal/mol
- C=CC(S)C(=S)CNC: Ea = 36.8 kcal/mol   reaction energy 2.8 kcal/mol